Calculated relative energies of isomers, kcal/mol (electronic energies, gas phase; best shapes found; from a machine-learned potential, ±0.5 kcal/mol)

C[C@H]1C[C@H](C[SiH3])CN1 < CNC(C)/C=C\C[SiH3] < C[C@H]1[C@H](CC[SiH3])N1C
0.0, 16.3, 26.3

CC1=NC(S)CC1 < CC1(S)CCC=N1 < CC/C=N\C(C)=S < CC1([S-])CCC=[NH+]1
0.0, 2.6, 13.2, 24.8